Loss of hydrogen sulfide: 12 computed examples (gas phase, no zero-point energy; products apart; closed-shell steps only; ±2 kJ/mol)

(reaction energy; kJ/mol)
C=C(NC(O)S)SN>>C=C(NC=O)SN.S  -9
CCOC(S)C(C)=C=N>>CCO/C=C(/C)C#N.S  -42
CCN/C(S)=N/C>>CCN=C=NC.S  92
CC[C@@](C)(C#CN)[C@H](O)S>>CCC(C)(C#CN)C=O.S  50
C=C=CC(C)(S)CN>>C=C=C/C(C)=C\N.S  54
C/C=C(/S)[C@@H](S)[C@H](C)O>>C=C/C(S)=C\C(C)O.S  92
CC1(S)CP(S)C1>>C=C1CP(S)C1.S  94
C[C@H]1C[C@@](C)(S)C1>>CC1=CC(C)C1.S  100
CCC(O)(CC)C(C)(C)S>>C=C(C)C(O)(CC)CC.S  79
CC(C)C(C)CS>>C=C(C)C(C)C.S  77
O=C1CC1CCS>>C=CC1CC1=O.S  89
C=C=CC(C)(S)CN>>C=C=C=C(C)CN.S  111